Computed reactions and their energies (electronic energies, gas phase; reactants and products apart; closed-shell steps only; machine-learned potential)

# CC=C=CN(CN)CCCl

| product | reaction energy (kcal/mol) | kind |
|---|---|---|
| C=N.CC=C=CNCCCl | 19.1 ± 0.7 |  |
| C=CCl.CC=C=CNCN | 21.4 ± 0.7 |  |

# CSCCCCl

| product | reaction energy (kcal/mol) | kind |
|---|---|---|
| C=CCSC.Cl | 18.1 ± 0.4 | loss of hydrogen chloride |
| C=S.CCCCl | 25.3 ± 0.4 |  |
| C=CSC.CCl | 23.3 ± 0.4 | loss of chloromethane |

# C=NC1=NC1(P)P

| product | reaction energy (kcal/mol) | kind |
|---|---|---|
| CN=C=NC(=P)P | -26.8 ± 0.5 |  |
| C=NC1(P)N=C1P | -3.0 ± 0.5 | [1,3] shift of a group |

# C=C(C[C@H]([O-])C=O)[C@@H]1CO1

| product | reaction energy (kcal/mol) | kind |
|---|---|---|
| C=C1C[C@@H](C=O)O[C@@H]1C[O-] | -10.1 ± 0.4 |  |
| O=C[C@@H]1C[C-]([C@@H]2CO2)CO1 | 21.0 ± 0.5 | ring closure (ring of 5) |
| C=C([CH-][C@H](O)C=O)[C@@H]1CO1 | 9.9 ± 0.4 | [1,3] hydrogen shift |
| C=C(C[C@H](O)[C-]=O)[C@@H]1CO1 | 19.4 ± 0.4 | [1,3] hydrogen shift |
| C=C(C[C@H](O)C=O)[C@@H]1[CH-]O1 | 29.4 ± 0.4 | [1,6] hydrogen shift |

# N=CC1(O)CO1.OC/C=C1/BN1

| product | reaction energy (kcal/mol) | kind |
|---|---|---|
| N=CC1(O)C/C(=C/CO)NBO1 | -119.2 ± 0.8 |  |

# C[C@H]1OC[C@H](NO)O1

| product | reaction energy (kcal/mol) | kind |
|---|---|---|
| CC(O)OC/C=N\O | 0.8 ± 0.6 |  |
| CC1OCC(=N)O1.O | -33.9 ± 0.6 | loss of water |
| CCOCC(=O)NO | -6.6 ± 0.6 |  |